Calculated reactions, lowest barriers found (electronic energies, gas phase; ±0.6 kcal/mol)

From FCBCOC(F)(F)F

| product | barrier (kcal/mol) | reaction energy (kcal/mol) | kind |
|---|---|---|---|
| CB(F)COC(F)(F)F | 37 | -60 |  |